Isomers by computed energy, kcal/mol (gas phase, no zero-point energy; best shapes found; ±0.6 kcal/mol)

C1=C2CCCC2=NCC1 < C1=NC2=C(CC1)CCC2 < C1=CC2=C(CCC2)NC1 < C1=N[C@]23CCC[C@H]2[C@@H]3C1 < C=CC1=C(N=C)CCC1 < C1CC2=C(C1)N1CC1C2 < C1=[NH+][C-]2CCCC2=CC1
0.0, 0.9, 3.7, 10.4, 20.4, 25.7, 27.2